Isomers, calculated energies in kJ/mol (electronic energies, gas phase; best shapes found; machine-learned potential)

| isomer | energy |
|---|---|
| C/C=C(\CC)C(F)F | 0 |
| CCC(CC)=C(F)F | 25 ± 2 |
| CCC1(C(F)F)CC1 | 27 ± 2 |

| isomer | energy |
|---|---|
| C[SiH2]/C(=N\N)C(C)=S | 0 |
| C=C(S)/C(=N/N)[SiH2]C | 30 ± 3 |
| C=C([S-])C(N=[NH2+])[SiH2]C | 203 ± 9 |

| isomer | energy |
|---|---|
| C[SiH2]S/C(N)=C/C=C\Cl | 0 |
| C=CC(Cl)C(=N)S[SiH2]C | 3 ± 3 |
| C[SiH2]S/C(N)=C\C=C\Cl | 3 ± 3 |
| C[SiH2]S[C@@]1(N)C=C[C@H]1Cl | 67 ± 3 |

| isomer | energy |
|---|---|
| C=C(O)/C(C)=C/Br | 0 |
| CC1=C(O)CC1Br | 17 ± 2 |
| CC1(CBr)CC1=O | 60 ± 2 |

| isomer | energy |
|---|---|
| ONCC(=S)NCCl | 0 |
| ON/C=C(/S)NCCl | 67 ± 2 |
| SC1(NCCl)CNO1 | 91 ± 2 |

| isomer | energy |
|---|---|
| CC[C@]12C=CB(N)O[C@@]1(Cl)C2 | 0 |
| C=C1B(N)O[C@]2(Cl)[C@@H](CC)[C@H]12 | 28 ± 3 |
| C#CB(N)O[C@@]1(Cl)C[C@@H]1CC | 128 ± 3 |
| C=C1NB1O[C@@]1(Cl)C[C@@H]1CC | 270 ± 3 |

| isomer | energy |
|---|---|
| C[C@@]1(F)C[C@H](S)C=C1N | 0 |
| C[C@@]1(F)C[C@H](S)CC1=N | 15 ± 3 |
| CC1=C(N)[C@@H](F)[C@@H](S)C1 | 21 ± 3 |
| C[C@@]1(F)C[C@@H]2S[C@@H]2[C@H]1N | 35 ± 3 |
| CC(C)(F)/C(N)=C\C=S | 44 ± 3 |
| C[C@@]1(F)C[C@H]([S-])CC1=[NH2+] | 148 ± 3 |

| isomer | energy |
|---|---|
| C=C=CC1(Cl)CCC1=O | 0 |
| C=C=CC1(O)CC=C1Cl | 66 ± 3 |
| C#C[C@H]1[C@]2(Cl)CC[C@]12O | 99 ± 3 |
| C#C[C@@H]1C(=O)[C@@]1(Cl)CC | 105 ± 3 |

| isomer | energy |
|---|---|
| CC(=O)C(C)(N)C(=O)C#N | 0 |
| C[C@]12N[C@@]1(O)C(=N)CC2=O | 39 ± 3 |
| CC(=O)[C@@]1(C)N[C@@]1(O)C#N | 58 ± 3 |
| C=C(O)[C@@]1(C)N[C@@]1(O)C#N | 111 ± 3 |
| C/C([O-])=C(C)\[NH+]=C(/O)C#N | 133 ± 3 |

| isomer | energy |
|---|---|
| C=C(CC)B(O)O | 0 |
| OB1CCC(O)C1 | 113 ± 2 |
| CCC(O)CB=O | 115 ± 2 |
| CCC(C)(O)B=O | 136 ± 2 |
| C=C(O)B(O)CC | 150 ± 2 |
| C=[B-](O)C(=[OH+])CC | 278 ± 2 |
| CCC1(O)CB1O | 289 ± 2 |